Calculated relative energies of isomers, kcal/mol (gas phase, no zero-point energy; best shapes found; machine-learned potential)

C=N/N=C(\C)SC[SiH2]C < C=N/N=C(\C)C(S)[SiH2]C < C[SiH2]N(C)/N=C(/C)C=S < C/N=N\[C@]1(C)S[C@@H]1[SiH2]C
0.0, 1.6 ± 0.6, 2.1 ± 0.6, 16.2 ± 0.6

---

C=C1CC(Br)CCS1 < CC1(Br)CC=CCS1 < CC1CC(Br)=CCS1 < C[C@]12C[C@H](Br)[C@H](C1)S2 < C=CC(Br)CC(C)=S < C=CCC(Br)C(C)=S < CC(=S)C[C@H]1C[C@@H]1Br
0.0, 0.9 ± 0.6, 1.7 ± 0.6, 5.9 ± 0.6, 17.8 ± 0.6, 19.1 ± 0.6, 25.9 ± 0.6

---

CC1[C@H](C)NN[C@H]1C < C/C=C(\C)C(C)NN < C=CC(C)NNCC
0.0, 13.9 ± 0.6, 22.3 ± 0.6

---

C/C=C1/CP(O)CC1F < C=C1[C@H](F)CP(O)[C@@H]1C < C/C=C(\C)C(F)CP=O < C=C(CC)C(F)CP=O
0.0, 1.8 ± 0.6, 16.8 ± 0.6, 18.9 ± 0.6

---

C=CC(CN)=C(C)C < CC1(C)CC=C1CN < C[C-](C)C1=CC[NH2+]C1
0.0, 6.1 ± 0.6, 48.9 ± 0.6

---

N[C@H]1CS[C@@H](O)C1 < NC(CS)CC=O < CSC(O)CC=N < CC(O)SCC=N < NC(/C=C/O)CS < NC(CO)CC=S
0.0, 9.2 ± 0.5, 13.4 ± 0.5, 13.8 ± 0.5, 18.4 ± 0.5, 19.5 ± 0.5

---

C[C@@H]1SC2=NSC[C@H]21 < C=CC/C=C(/S)N=S < C[C@H]1C[C@@H]1C(=S)N=S < C[C@H]1C[C@]12S/C2=N/S
0.0, 33.0 ± 2.1, 34.6 ± 2.1, 37.4 ± 2.1

---

CCCC([SiH2]S)C(=S)SC < CCC/C(S[SiH3])=C(/S)SC < CCCC([SiH3])(S)C(=S)SC < CCCC(=S)[SiH2]C(S)SC
0.0, 22.2 ± 0.7, 29.5 ± 0.7, 31.5 ± 0.7

---

CC1=CC(=O)CC(=N)C1 < C=C(N)CC(C)=C=C=O < CC1=C=C(O)CC(=N)C1
0.0, 43.0 ± 0.6, 50.8 ± 0.6

---

CNC1=CC=NC1 < C=C=C(N=C)NC < C=NCC#CNC < C=N/C=C\[C]NC < CN=C=C1CN1C < CN1C#CCNC1
0.0, 41.9 ± 0.5, 48.1 ± 0.5, 57.4 ± 0.5, 62.5 ± 0.5, 73.1 ± 0.5